Computed reactant, transition state and product (gas phase, electronic energies; ±3 kJ/mol)

CC(=O)CC1C[NH+]1[BH2-]O → CC1CC2C[NH+]2[BH-](O)O1

21
reactant, positions in Å
C -1.204 -0.555 1.647
N -0.123 0.447 1.638
C 0.163 -0.952 1.252
C 0.634 -1.217 -0.157
C -0.379 -1.010 -1.275
C 0.133 -0.300 -2.491
O -1.499 -1.465 -1.190
H -1.570 -0.852 2.616
H -1.935 -0.395 0.871
H 0.228 0.678 2.557
H 0.730 -1.480 2.006
H 0.912 -2.272 -0.213
H 1.528 -0.623 -0.340
H -0.650 -0.220 -3.236
H 0.502 0.682 -2.200
H 0.980 -0.856 -2.899
B -0.099 1.672 0.553
O 1.267 1.795 0.089
H -0.859 1.284 -0.307
H -0.524 2.624 1.170
H 1.662 2.607 0.399

21
transition state, 140 kJ/mol above the reactant
C -0.843 -0.983 1.761
N -0.141 0.332 1.725
C 0.516 -0.946 1.196
C 0.817 -1.038 -0.270
C -0.105 -0.123 -1.112
C 0.197 -0.335 -2.596
O -1.391 -0.283 -0.776
H -0.988 -1.365 2.761
H -1.626 -0.999 1.009
H 0.289 0.607 2.598
H 1.311 -1.231 1.872
H 0.626 -2.071 -0.571
H 1.875 -0.820 -0.432
H -0.412 0.353 -3.181
H 1.251 -0.179 -2.841
H -0.090 -1.353 -2.869
B -0.548 1.545 0.903
O 0.371 2.521 1.089
H 0.290 0.930 -0.897
H -1.626 1.683 0.459
H 0.122 3.344 0.666

21
product, -147 kJ/mol relative to the reactant
C -0.750 -1.197 1.789
N -0.312 0.193 1.655
C 0.585 -0.909 1.221
C 0.869 -1.046 -0.262
C 0.409 0.174 -1.059
C 0.460 -0.097 -2.546
O -0.916 0.486 -0.694
H -0.833 -1.581 2.794
H -1.543 -1.443 1.098
H -0.025 0.646 2.511
H 1.420 -1.053 1.893
H 0.349 -1.927 -0.642
H 1.938 -1.204 -0.407
H 0.148 0.787 -3.096
H 1.468 -0.370 -2.861
H -0.219 -0.913 -2.796
B -1.031 1.192 0.555
O -0.232 2.382 0.708
H 1.064 1.018 -0.820
H -2.191 1.290 0.884
H -0.764 3.162 0.570

Bond lengths, start to saddle to product (Å; atoms in order): B17–H19 1.21, 2.08, 2.51; C5–H19 2.54, 1.15, 1.09; O7–B17 3.85, 2.62, 1.44